[1,3] hydrogen shift, calculated reaction energy and barrier (gas phase, no zero-point energy; closed-shell steps only)

reaction energy, barrier in kcal/mol
CC1=CC=C=C1N>>CC1=CC=CC1=N  -61.9 ± 2.1  18.8 ± 2.1
CC(C)(C)[C@@]1(C)CN[C@@H]1S>>CC(C)(C)[C@@]1(C)C[NH2+][C@@H]1[S-]  15.2 ± 0.7  29.4 ± 0.7
C/N=C(/C=N)C(N)S>>C/N=C(/C=N)C([NH3+])[S-]  13.3 ± 0.6  32.6 ± 0.6
O/C(=N/Br)C1=CNC1>>O=C(NBr)C1=CNC1  -3.0 ± 0.6  34.1 ± 0.6
CCN(C)C(O)(Cl)OC>>CC[NH+](C)C([O-])(Cl)OC  7.4 ± 0.6  35.3 ± 0.6
CC(OC=N)C(=O)S>>CC(OC=N)C(O)=S  2.8 ± 0.6  36.0 ± 0.6
CCO/C=C(/O)NC>>CCO/C=C(/[O-])[NH2+]C  16.2 ± 0.6  36.4 ± 0.6
CN/C(Br)=C(\N)N(C)C>>CN/C(Br)=C(\[NH-])[NH+](C)C  27.7 ± 0.6  43.5 ± 0.7
CC([SiH3])C#CC(N)=O>>CC([SiH3])C#CC(=N)O  11.0 ± 0.6  46.1 ± 0.6
CCC(N)=C=C=C(C)Cl>>CCC(=N)C=C=C(C)Cl  -10.5 ± 0.6  50.4 ± 0.6
N=C1NNB(S)O1>>NC1=NNB(S)O1  -12.1 ± 0.5  51.2 ± 0.5
F[C@@]12C=C(S)[C@@H]1C2>>F[C@@]12CC(=S)[C@@H]1C2  -17.9 ± 0.5  54.2 ± 0.5
O=CC1=C(S)CCCS1>>O=CC1SCCCC1=S  2.2 ± 0.6  54.6 ± 0.7
C=C(S)C(CC)CN>>CCC(CN)C(C)=S  -5.8 ± 0.6  57.1 ± 0.6
CC[C@@H]1OC[C@H]1C=S>>CCC1OC/C1=C/S  2.2 ± 0.6  60.8 ± 0.6
COCN=C=CC=[OH+]>>COC[N+]#CCC=O  5.3 ± 0.6  61.7 ± 0.6
N=CCSC(=S)C=O>>N/C=C\SC(=S)C=O  -2.1 ± 0.6  63.6 ± 0.6
CN1C(=O)CN[SiH]1C>>[CH2-][SiH]1[NH2+]CC(=O)N1C  48.8 ± 0.6  64.8 ± 0.6
C=CC1(SCC)CCN1>>C=[C-]C1(SCC)CC[NH2+]1  60.7 ± 0.6  65.2 ± 0.6
CN1C=C(O)[C@@H](Cl)[C@@](C)(O)C1>>CN1CC(=O)[C@@H](Cl)[C@@](C)(O)C1  -4.2 ± 0.8  67.3 ± 0.8
CPC1=C(Cl)NCC1>>C/P=C1\CCNC1Cl  -0.5 ± 0.6  67.5 ± 0.6
C/N=C(\CO)C(C)=O>>C=C(O)/C(CO)=N/C  9.0 ± 0.6  70.8 ± 0.6
CC(N)[SiH2]C(=O)Br>>CC(N)/[SiH]=C(/O)Br  40.7 ± 0.5  73.0 ± 0.5
CCCCC(=O)CCN>>CCC/C=C(\O)CCN  7.4 ± 0.6  74.2 ± 0.6
C=C(N)CN>>C=C([NH3+])[CH-]N  58.8 ± 0.3  78.6 ± 0.4